Calculated reactions, lowest barriers found (electronic energies, gas phase; reactants and products apart; closed-shell steps only; machine-learned potential)

# C#C/C=C/C(C=O)CN
→ C#C/C=C/C=C/O.C=N: activation energy 40 ± 1 kcal/mol; energy change 25 ± 1 kcal/mol
→ C#C/C=C/C(=C/O)CN: activation energy 44 ± 1 kcal/mol; energy change -3 ± 1 kcal/mol
→ C#CC/C=C\C=O.C=N: activation energy 49 ± 1 kcal/mol; energy change 25 ± 1 kcal/mol
→ C#CC[C@H]1NC[C@H]1C=O: activation energy 69 ± 1 kcal/mol; energy change 10 ± 1 kcal/mol
→ C=C=C/C=C/CN.[C-]#[O+]: activation energy 83 ± 1 kcal/mol; energy change -2 ± 1 kcal/mol
→ C=C=C/C=C\CN.[C-]#[O+]: activation energy 88 ± 1 kcal/mol; energy change -1 ± 1 kcal/mol
→ NCC1C=C=C=COC1: activation energy 97 ± 1 kcal/mol; energy change 31 ± 1 kcal/mol

* * *

# CC/C=C/C(C=O)OC(C)=O
→ CCC(/C=C/C=O)OC(C)=O: activation energy 42 ± 1 kcal/mol; energy change -5 ± 1 kcal/mol
→ CC(=O)O.CCC=C=CC=O: activation energy 63 ± 1 kcal/mol; energy change 21 ± 1 kcal/mol
→ CC/C=C/C(=C\O)OC(C)=O: activation energy 71 ± 1 kcal/mol; energy change 7 ± 1 kcal/mol
→ C=C=O.CC/C=C/C(O)C=O: activation energy 76 ± 1 kcal/mol; energy change 37 ± 1 kcal/mol

* * *

# C=C(CC)C(=C)/N=C/CC
→ CC/C=N/C1=C(CC)CC1: activation energy 44 ± 1 kcal/mol; energy change 5 ± 1 kcal/mol

* * *

# C[BH2-][NH+]1CC1c1ccncc1
→ C[BH2-]C/[NH+]=C/c1ccncc1: activation energy 55 ± 2 kcal/mol; energy change 19 ± 1 kcal/mol
→ CBNC(C)c1ccncc1: activation energy 57 ± 1 kcal/mol; energy change -49 ± 1 kcal/mol
→ CBNCCc1ccncc1: activation energy 65 ± 1 kcal/mol; energy change -49 ± 1 kcal/mol
→ C[BH2-]N/C=C/C1=CC=[N+]=CC1: activation energy 79 ± 2 kcal/mol; energy change 9 ± 1 kcal/mol

* * *

# FCOCOCC1CO1
→ O=CCCOCOCF: activation energy 63 ± 2 kcal/mol; energy change -21 ± 1 kcal/mol
→ CC(=O)COCOCF: activation energy 63 ± 2 kcal/mol; energy change -27 ± 1 kcal/mol
→ OC/C=C/OCOCF: activation energy 66 ± 1 kcal/mol; energy change -11 ± 1 kcal/mol
→ OC/C=C\OCOCF: activation energy 68 ± 1 kcal/mol; energy change -12 ± 1 kcal/mol
→ [CH2-]/[O+]=C/COCOCF: activation energy 80 ± 1 kcal/mol; energy change 46 ± 1 kcal/mol
→ OCCCOCO[C]F: activation energy 82 ± 2 kcal/mol; energy change 15 ± 1 kcal/mol

* * *

# C[C@H](N)[C@]1(CCl)C[C@H]1O
→ C[C@H](N)[C@](C)(C=O)CCl: activation energy 73 ± 1 kcal/mol; energy change -15 ± 1 kcal/mol
→ C[C@H](N)[C@H](CCl)CC=O: activation energy 76 ± 1 kcal/mol; energy change -16 ± 1 kcal/mol
→ CC(N)C1(CCl)C=C1.O: activation energy 79 ± 1 kcal/mol; energy change 38 ± 1 kcal/mol
→ C/C(N)=C(/CCl)C(C)O: activation energy 80 ± 2 kcal/mol; energy change -13 ± 1 kcal/mol
→ C.N=C[C@]1(CCl)C[C@H]1O: activation energy 86 ± 2 kcal/mol; energy change 16 ± 1 kcal/mol
→ NCC[C@]1(CCl)C[C@H]1O: activation energy 120 ± 1 kcal/mol; energy change 2 ± 1 kcal/mol

* * *

# C1C2CN1NP2.N=C1CCSS1
→ N=CCCSSP1NN2CC1C2: activation energy 53 ± 1 kcal/mol; energy change -20 ± 1 kcal/mol

* * *

# COCOC[Si](C)(C)C.CS
→ CCS.C[Si](C)(C)COCO: activation energy 104 ± 1 kcal/mol; energy change -9 ± 1 kcal/mol